Calculated barriers for different R in [R]CS(=O)(=O)Cl with phosphine (addition) (electronic energies, gas phase; relative to separate molecules; closed-shell steps only; lowest routes found; ±0.6 kcal/mol)

R = difluoromethyl: O=S(=O)(Cl)CC(F)F.P → O=[SH](Cl)(CC(F)F)OP

R,barrier / kcal/mol,reaction energy / kcal/mol
silyl,73.0,+29.4
difluoromethyl,73.4,+39.7
trifluoromethyl,73.9,+37.5
propargyl,74.2,+38.6
4-methoxyphenyl,75.1,+30.5
aminomethyl,75.5,+31.2
phenoxy,76.2,+31.3
2-oxopropyl,76.5,+31.5
cyanomethyl,77.3,+28.1